Calculated relative energies of isomers, eV (electronic energies, gas phase; best shapes found; from a machine-learned potential, ±0.03 eV)

isomer,energy
O=NC1CCCOC1,0.00
C=C(CCCO)N=O,0.37
O=N/C=C\CCCO,0.45
C=CCCCON=O,0.73

---

isomer,energy
COC(=S)C(C)(C)C=O,0.00
C=C(C)C(S)(C=O)OC,0.85
C=C(C)[C@@]1(OC)S[C@H]1O,1.00
C=C1C[C@@H](O)[C@@]1(S)OC,1.26

---

isomer,energy
O=C1CC[C@H]2C[C@]1(Cl)C2,0.00
C=CCCC(=O)C(=C)Cl,0.72
ClC1=C2CCC(CO2)C1,2.46
Cl[C@@H]1[C@@H]2[C@H]3CC[C@]21OC3,2.68

---

isomer,energy
C[C@@H]1CC[C@](C)(Br)P1,0.00
C[C@@H]1CC[C@@](C)(Br)P1,0.00
C[C@@H]1C[C@@H]([C@H](C)Br)P1,0.64
C/C(Br)=C\CC(C)P,0.95